Easiest reactions found, calculated (electronic energies, gas phase; products apart; ±3 kJ/mol)

**C/N=C1/C(Cl)=C(N)NC2CN12**
- C/N=C1/C(Cl)=C([NH3+])[N-]C2CN12: ΔE +150 kJ/mol   Ea = 219 kJ/mol  ([1,3] hydrogen shift)
- CNC1=NCC=NC(N)=C1Cl: ΔE -103 kJ/mol   Ea = 240 kJ/mol
- C=NC1=NC(C)NC(N)=C1Cl: ΔE -87 kJ/mol   Ea = 253 kJ/mol
- C1=NC1.CN=C=C(Cl)C(=N)N: ΔE +218 kJ/mol   Ea = 263 kJ/mol  (retro-[4+2] cycloaddition)
- C=N[C-]1C(Cl)=C(N)NC2C[NH+]12: ΔE +240 kJ/mol   Ea = 266 kJ/mol  ([1,4] hydrogen shift)
- CNC1=C(Cl)C(N)=NC2CN12: ΔE -41 kJ/mol   Ea = 307 kJ/mol  ([1,5] hydrogen shift)
- C/N=C1/[C@@H](Cl)C(N)=N[C@H]2CN12: ΔE -28 kJ/mol   Ea = 307 kJ/mol  ([1,3] hydrogen shift)
- C=NC1=C(Cl)[C@@H](N)N[C@H]2CN12: ΔE +65 kJ/mol   Ea = 412 kJ/mol  ([1,5] hydrogen shift)